Lowest calculated barriers found (electronic energies, gas phase; products apart)

reaction, reaction energy, barrier (kcal/mol)
C=C/C(CC)=N\C#CN=C>>C=NC1=C=NC(CC)=CC1,-0.5 ± 0.7,32.8 ± 0.7
C=C/C(CC)=N\C#CN=C>>C=CC1(CC)CN=C=C=N1,45.9 ± 0.7,68.8 ± 0.8
C=NC(C)(CF)NCC>>C/N=C(/C)CF.CC=N,14.0 ± 0.6,44.1 ± 0.6
C=NC(C)(CF)NCC>>C=N.CC/N=C(\C)CF,17.4 ± 0.6,51.1 ± 0.6
C=NC(C)(CF)NCC>>C=N.CC/N=C(/C)CF,18.3 ± 0.7,62.0 ± 0.7
C=NC(C)(CF)NCC>>C[C@H]1CN[C@](C)(CF)N1,-15.1 ± 0.6,90.6 ± 0.6
COC1CN1c1ccccc1>>CO[C@H]1C[C@H]2C=CC=CC2=N1,-7.3 ± 0.8,51.0 ± 2.1
COC1CN1c1ccccc1>>CO/C=C/N=C1/C=CC=CC1,10.2 ± 0.8,63.5 ± 0.8
COC1CN1c1ccccc1>>CO/C=C\N=C1\C=CC=CC1,11.7 ± 0.8,64.5 ± 0.8